Computed reactions and their energies (gas phase, no zero-point energy; products apart; ±0.4 kcal/mol)

reaction, reaction energy (kcal/mol)
C=C[C@](C)(S)[C@@]1(C)CN1C>>C[C@H]1S[C@]1(C)[C@@]1(C)CN1C  -8.4
C=C[C@](C)(S)[C@@]1(C)CN1C>>C[C@@H]1S[C@]1(C)[C@@]1(C)CN1C  -6.9
C=C[C@](C)(S)[C@@]1(C)CN1C>>C/C=C(\C)S.CC1=CN1C  57.4
C=C[C@](C)(S)[C@@]1(C)CN1C>>C=CC(C)=S.CC1CN1C  16.2
C=CC[C@H](O)[C@H](O)C=O>>C=CCC=O.O/C=C\O  26.7
C=CC[C@H](O)[C@H](O)C=O>>C=CC.O=CC(O)C=O  18.4
C=CC[C@H](O)[C@H](O)C=O>>C=C/C=C\O.O/C=C\O  30.0
C=CC[C@H](O)[C@H](O)C=O>>C[C@@H]1C[C@H](O)[C@@H](C=O)O1  -8.1
C=CC[C@H](O)[C@H](O)C=O>>C=CCC(O)C=O.[C-]#[O+].[H][H]  29.1
C=CC[C@H](O)[C@H](O)C=O>>O=C[C@H]1OCCC[C@@H]1O  -10.6
C=CC[C@H](O)[C@H](O)C=O>>C=CCC(O)/C(O)=C\O  9.3
C=CC[C@H](O)[C@H](O)C=O>>C=CCCO.O=CC=O  25.5